Isomers by computed energy, kJ/mol (gas phase, electronic energies; best shapes found; ±2 kJ/mol)

C=CC(=O)C(=O)C=C=O < O=C1C(=O)[C@@H]2C[C@H]1C2=O < O=C=C1OC(=O)[C@@H]2C[C@H]12 < O=C1OC2=CCC1C2=O
0, 30, 57, 240

CC1=C(F)CC=C1 < C=C1CC(C)=C1F < C=C1C=CC1(C)F < CC1=C(F)[C@H]2C[C@@H]12 < CC1=C[C@@H]2C[C@]12F < C[C@@]12C=C[C@]1(F)C2
0, 99, 106, 179, 201, 209